Computed reactions and their energies (gas phase, no zero-point energy; reactants and products apart; closed-shell steps only)

From NCC(=C=O)C(=O)O[SiH3]
1. C=N.O=C=C=C(O)O[SiH3]; energy change +2.26 ± 0.03 eV
2. C=N.O=C(C#CO)O[SiH3]; energy change +2.73 ± 0.03 eV
3. C=N.O=C=CC(=O)O[SiH3]; energy change +1.06 ± 0.03 eV
4. O=C1NCC1C(=O)O[SiH3]; energy change -0.35 ± 0.03 eV
5. O=C(O[SiH3])C1=C(O)NC1; energy change +0.51 ± 0.03 eV

From C=C1N=CCC(C)O1
1. C=CC/C=N\C(C)=O; energy change +0.02 ± 0.02 eV
2. CC1=NC=CC(C)O1; energy change -0.37 ± 0.02 eV
3. C/C=C\C=N/C(C)=O; energy change -0.15 ± 0.02 eV
4. C=CC/C=N\C(=C)O; energy change +0.82 ± 0.02 eV
5. C=C=NCCC(C)=O; energy change +0.48 ± 0.02 eV

From CCCC(=O)OC(C)=O.P
1. CC(=O)O.CCCC(=O)P; energy change -0.03 ± 0.03 eV
2. CCCC(=O)OC(C)OP; energy change -0.56 ± 0.03 eV
3. CCCC(OP)OC(C)=O; energy change -0.56 ± 0.03 eV

From C=C(N=S)SC1=CC1
1. C=C1N=S2C3CC32S1; energy change -0.65 ± 0.09 eV

From CC(=O)OC(=O)CCO.O
1. CC(=O)OC(O)(O)CCO; energy change -0.43 ± 0.02 eV
2. CC(O)(O)OC(=O)CCO; energy change -0.30 ± 0.02 eV

From CC(=O)CCC(=O)OC(C)=O.O.O
1. CC(=O)CCC(O)(O)OC(C)=O.O; energy change -0.31 ± 0.02 eV